Partners for C1=CCC1: lowest calculated barriers found (gas phase, no zero-point energy; relative to separate molecules)

| partner | products | barrier (kJ/mol) | reaction energy (kJ/mol) |
|---|---|---|---|
| hydroxyborane | OBC1CCC1 | 52 ± 2 | -151 ± 2 |
| phosphoric acid | O=P(O)(O)OC1CCC1 | 110 ± 3 | -87 ± 3 |
| aniline | NC1=C[C@@H]2C=C[C@H]1[C@@H]1CC[C@H]21 | 135 ± 3 | -23 ± 3 |
| hydrogen chloride | ClC1CCC1 | 153 ± 1 | -103 ± 1 |